Computed reactions, easiest found (gas phase, electronic energies; products apart, ions in contact; closed-shell steps only; from a machine-learned potential)

Reactions of CO/C(CCl)=C1/[C@@H](C)[C@H]1C

| product | barrier (kcal/mol) | reaction energy (kcal/mol) |
|---|---|---|
| C/C=C(CC)\C(=C\Cl)OC | 56.9 ± 2.1 | -12.3 ± 0.7 |
| C=C/C(=C/C)C(CCl)OC | 79.5 ± 0.7 | -12.6 ± 0.7 |


Reactions of CC(=O)CC[BH2-][NH+]1CC1C(=O)Cl

| product | barrier (kcal/mol) | reaction energy (kcal/mol) |
|---|---|---|
| CC(=O)CCBNC(C)C(=O)Cl | 57.4 ± 0.9 | -49.9 ± 0.8 |
| CC(=O)CCBNCCC(=O)Cl | 58.4 ± 0.9 | -49.5 ± 0.8 |


Reactions of CC([O-])OO

| product | barrier (kcal/mol) | reaction energy (kcal/mol) |
|---|---|---|
| COC([O-])O | 33.4 ± 0.2 | -51.2 ± 0.2 |
| CC(=O)[O-].O | 41.9 ± 2.1 | -99.0 ± 0.2 |


Reactions of OCC=C=C(O)Br

| product | barrier (kcal/mol) | reaction energy (kcal/mol) |
|---|---|---|
| Br.O=C=C=CCO | 31.5 ± 0.6 | +6.2 ± 0.5 |
| O=C(Br)/C=C/CO | 42.7 ± 0.5 | -36.6 ± 0.5 |
| C=C/C(O)=C(/O)Br | 65.3 ± 0.5 | -23.1 ± 0.5 |
| OCC(O)C#CBr | 66.5 ± 0.5 | +4.2 ± 0.5 |
| O=C(Br)C#CCO.[H][H] | 67.0 ± 0.5 | +19.1 ± 0.5 |